Loss of methylamine, calculated barrier (electronic energies, gas phase; closed-shell steps only; ±0.6 kcal/mol)

barrier in kcal/mol
- CN[C@@H](C)[C@@H](C)N → C=CC(C)N.CN: 71
- CNN(C)C1(C)C=NO1 → C=NC1(C)C=NO1.CN: 66
- CNC1C=C(N)NC1 → CN.NC1=NCC=C1: 41
- C=C(F)C(C)(C)NC → C=C(C)C(=C)F.CN: 72
- CCCC(C)PNC → CCCC(C)=P.CN: 61